Calculated reaction path (gas phase, no zero-point energy; machine-learned potential, ±0.6 kcal/mol)

CC#COC#CC(N)=O → CC1=[C-][O+]=C=C1C(N)=O (ring closure (ring of 5))

Reactant (Å):
C -2.569 2.214 -1.998
C -1.631 1.120 -1.756
C -0.855 0.233 -1.541
O -0.008 -0.783 -1.384
C 0.564 -0.857 -0.205
C 1.121 -0.980 0.853
C 1.754 -1.070 2.161
N 2.603 -2.121 2.292
O 1.533 -0.271 3.048
H -2.314 3.074 -1.383
H -2.535 2.517 -3.042
H -3.586 1.909 -1.762
H 3.081 -2.238 3.165
H 2.771 -2.751 1.532

Transition state (Å), 53 kcal/mol above it:
C -1.495 1.558 -0.666
C -0.827 0.395 -1.265
C -0.633 -0.362 -2.278
O 0.186 -1.437 -2.282
C 0.730 -1.524 -1.070
C 0.454 -0.695 -0.124
C 0.741 -0.301 1.257
N 1.613 -1.115 1.902
O 0.228 0.674 1.772
H -0.830 2.042 0.043
H -1.761 2.263 -1.451
H -2.395 1.260 -0.132
H 1.874 -0.875 2.840
H 2.046 -1.889 1.436

Product (Å), at 12 kcal/mol:
C -1.310 1.599 -0.674
C -0.533 0.373 -0.993
C -0.416 -0.226 -2.212
O 0.354 -1.358 -2.288
C 0.735 -1.438 -1.004
C 0.264 -0.466 -0.160
C 0.539 -0.335 1.284
N 1.351 -1.286 1.817
O 0.053 0.567 1.941
H -0.654 2.381 -0.296
H -1.820 1.960 -1.565
H -2.044 1.395 0.102
H 1.605 -1.200 2.782
H 1.805 -1.972 1.246

Changing bonds at start, saddle and product (Å; atoms numbered as listed): C2-C6 4.34, 2.03, 1.43


C[C@@]1(CN)CO[C@H](N)S1 → CC(S)(CN)COC=N

Reactant (Å):
C 1.487 1.323 -0.901
C 0.567 0.344 -0.191
C 1.236 -1.017 0.000
N 1.479 -1.667 -1.282
C 0.103 0.889 1.161
O -1.076 0.215 1.543
C -2.013 0.333 0.510
N -3.041 -0.623 0.704
S -1.026 0.150 -1.070
H 0.985 2.274 -1.069
H 2.375 1.495 -0.289
H 1.812 0.917 -1.856
H 2.204 -0.846 0.480
H 0.621 -1.607 0.688
H 2.026 -2.506 -1.150
H 0.592 -1.952 -1.683
H -0.078 1.967 1.080
H 0.843 0.707 1.941
H -2.453 1.333 0.499
H -2.733 -1.548 0.435
H -3.868 -0.384 0.177

Transition state (Å), 45 kcal/mol above it:
C 1.479 1.144 -1.088
C 0.510 0.203 -0.376
C 1.217 -1.105 -0.002
N 1.656 -1.804 -1.203
C 0.088 0.905 0.909
O -0.986 0.117 1.529
C -2.203 0.503 1.327
N -3.005 -0.335 0.765
S -0.966 -0.118 -1.412
H 0.970 2.062 -1.381
H 2.329 1.393 -0.443
H 1.860 0.657 -1.980
H 2.102 -0.867 0.600
H 0.534 -1.694 0.620
H 1.971 -2.735 -0.968
H 0.847 -1.898 -1.810
H -0.289 1.905 0.697
H 0.878 0.935 1.658
H -2.529 1.488 1.652
H -2.464 -0.892 0.039
H -3.961 -0.065 0.594

Product (Å), at 10 kcal/mol:
C 1.560 1.119 -0.972
C 0.503 0.180 -0.404
C 1.100 -1.178 -0.032
N 1.758 -1.807 -1.171
C -0.098 0.833 0.834
O -1.126 0.041 1.412
C -2.385 0.511 1.316
N -3.346 -0.200 1.718
S -0.782 -0.004 -1.694
H 1.115 2.063 -1.285
H 2.310 1.325 -0.207
H 2.060 0.657 -1.819
H 1.856 -1.001 0.737
H 0.310 -1.787 0.420
H 2.174 -2.682 -0.884
H 1.071 -2.023 -1.883
H -0.477 1.824 0.577
H 0.681 0.940 1.592
H -2.457 1.509 0.881
H -1.574 -0.832 -1.000
H -4.214 0.307 1.591

Bond lengths, start to saddle to product (Å; atoms in order): C7-S9 1.87, 3.07, 3.45; N8-H20 1.01, 1.06, 3.31; S9-H20 2.84, 2.22, 1.34


C[C@@]12[C@@H]([C@@H]1Cl)[C@]2(C)F → C/C(F)=C\C(C)=C\Cl

Reactant (Å):
C -1.135 -0.763 1.498
C 0.002 -0.887 0.531
F 0.257 -2.235 0.288
C 1.146 0.031 0.588
C 1.609 -0.144 -0.812
Cl 2.486 1.216 -1.511
C 0.152 0.068 -0.578
C -0.772 1.088 -1.145
H -1.310 0.280 1.753
H -0.899 -1.309 2.409
H -2.042 -1.182 1.070
H 1.439 0.776 1.309
H 2.013 -1.080 -1.169
H -1.538 1.359 -0.421
H -1.266 0.702 -2.034
H -0.222 1.985 -1.423

Transition state (Å), 53 kcal/mol above it:
C -1.075 -1.464 1.323
C 0.327 -1.095 1.022
F 1.187 -2.115 1.232
C 0.862 0.098 0.471
C 1.083 -0.113 -1.124
Cl 2.252 0.902 -2.005
C -0.076 0.503 -0.580
C -0.684 1.818 -0.879
H -1.709 -0.586 1.237
H -1.125 -1.864 2.338
H -1.457 -2.233 0.651
H 1.647 0.696 0.934
H 1.190 -1.142 -1.421
H -1.499 2.029 -0.188
H -1.064 1.858 -1.898
H 0.063 2.610 -0.761

Product (Å), at -22 kcal/mol:
C -0.910 -1.962 0.637
C 0.108 -1.087 1.266
F 0.502 -1.567 2.469
C 0.654 0.056 0.854
C 0.391 0.046 -1.560
Cl 0.056 0.729 -3.112
C 0.372 0.739 -0.417
C 0.115 2.212 -0.327
H -1.364 -1.474 -0.219
H -1.679 -2.202 1.371
H -0.459 -2.900 0.312
H 1.334 0.548 1.540
H 0.636 -1.002 -1.604
H -0.748 2.405 0.310
H -0.060 2.655 -1.301
H 0.972 2.708 0.134

Bond lengths, start to saddle to product (Å; atoms in order): C2-C7 1.47, 2.30, 2.50; C4-C5 1.49, 1.62, 2.43